Loss of methanethiol: 7 computed examples (gas phase, electronic energies; products apart; closed-shell steps only; from a machine-learned potential)

barrier, reaction energy in eV
- CSCNC(N)=O → C=NC(N)=O.CS: 2.46 ± 0.02, 1.19 ± 0.02
- C/N=N\C(C)CSC → C=C(C)/N=N\C.CS: 3.17 ± 0.03, 0.97 ± 0.03
- C[SiH2]SC → C=[SiH2].CS: 3.27 ± 0.01, 2.93 ± 0.01
- CSC[SiH2]C(C)(C)C → C=[SiH]C(C)(C)C.CS: 3.37 ± 0.02, 1.80 ± 0.02
- NC[SiH2]CS → C1N[SiH2]1.CS: 3.54 ± 0.02, 1.30 ± 0.02
- CS[C@@]1(O)[C@@H]2N[C@@]21C → CS.C[C@]12N[C@H]1C2=O: 2.35 ± 0.03, 0.71 ± 0.02
- CS[C@@H](C)[C@H](O)Br → C=CC(O)Br.CS: 3.13 ± 0.09, 1.18 ± 0.02